Substituent effects on [R]CC=O with hydrogen fluoride (addition), computed (gas phase, no zero-point energy; relative to separate molecules; lowest routes found; from a machine-learned potential, ±0.5 kcal/mol)

R = acetoxy: CC(=O)OCC=O.F → CC(=O)OCC(O)F

R,barrier / kcal/mol,reaction energy / kcal/mol
oxiranyl,33,-14
4-(trifluoromethyl)phenyl,33,-13
4-cyanophenyl,33,-13
4-pyridyl,33,-13
fluoromethyl,33,-13
tert-butyl,33,-11
cyclobutyl,33,-12
H,33,-12
acetyl,34,-15
propynyl,34,-13
acetoxy,34,-14
chloro,34,-14